Calculated reactions, lowest barriers found (gas phase, electronic energies; products apart)

**O=C1C[NH+]2[BH2-]C2(F)C1=O**
  BC1(F)NCC(=O)C1=O   energy change 15.3 ± 0.6 kcal/mol, Ea = 15.8 ± 0.6 kcal/mol
  O=C1CNBC(F)C1=O   energy change -35.1 ± 0.6 kcal/mol, Ea = 35.7 ± 0.7 kcal/mol
  BC1=NCC(=O)C1=O.F   energy change 17.5 ± 0.6 kcal/mol, Ea = 63.2 ± 0.6 kcal/mol
  C=C(O)C(=O)C1(F)BN1   energy change -2.2 ± 0.6 kcal/mol, Ea = 73.6 ± 0.6 kcal/mol

**C=CC1(S)C=CC(C)=C1NC**
  C=C[C@@]12CC=C(C)[C@]1(NC)S2   energy change -4.8 ± 0.8 kcal/mol, Ea = 30.6 ± 0.8 kcal/mol
  C/N=C1\C(C)=C[C@@H]2CC[C@]12S   energy change -3.2 ± 0.8 kcal/mol, Ea = 63.3 ± 2.1 kcal/mol
  C/N=C1/C(C)=C[C@@H]2CC[C@]12S   energy change -6.2 ± 0.8 kcal/mol, Ea = 72.7 ± 0.8 kcal/mol
  C=C1[C@@H]2C=C(C)[C@@H](NC)[C@]12S   energy change 21.7 ± 0.8 kcal/mol, Ea = 75.4 ± 0.8 kcal/mol